Calculated reactions, lowest barriers found (gas phase, no zero-point energy; products apart; ±1.8 kJ/mol)

reactant: C#COC(C)N=C=C
product: C=C(C=C=O)/N=C/C
barrier: 78 kJ/mol
reaction energy: -207 kJ/mol

reactant: C#COC(C)N=C=C
product: C=C(C=C=O)/N=C\C
barrier: 82 kJ/mol
reaction energy: -196 kJ/mol

reactant: C#COC(C)N=C=C
product: C=C=NC=C.C=C=O
barrier: 143 kJ/mol
reaction energy: -57 kJ/mol

reactant: C#COC(C)N=C=C
product: C#COC=C.CC#N
barrier: 177 kJ/mol
reaction energy: -14 kJ/mol

reactant: C#COC(C)N=C=C
product: C#C/N=C\C.C#CO
barrier: 283 kJ/mol
reaction energy: 120 kJ/mol


reactant: COC1C=CC=C1C
product: COC1=CC=CC1C
barrier: 114 kJ/mol
reaction energy: -28 kJ/mol

reactant: COC1C=CC=C1C
product: COC1=C(C)C=CC1
barrier: 124 kJ/mol
reaction energy: -22 kJ/mol

reactant: COC1C=CC=C1C
product: COC1(C)C=CC=C1
barrier: 178 kJ/mol
reaction energy: -2 kJ/mol

reactant: COC1C=CC=C1C
product: C=O.CC1=CCC=C1
barrier: 199 kJ/mol
reaction energy: 23 kJ/mol

reactant: COC1C=CC=C1C
product: C=O.CC1=CC=CC1
barrier: 206 kJ/mol
reaction energy: 24 kJ/mol

reactant: COC1C=CC=C1C
product: COC1C=CC(C)=C1
barrier: 226 kJ/mol
reaction energy: 2 kJ/mol